Easiest reactions found, calculated (gas phase, no zero-point energy; reactants and products apart; closed-shell steps only)

# C[C@@H]1NC[C@@]1(P)CCl
- C=C(P)CCl.CC=N: energy change 42 ± 2 kJ/mol; barrier 249 ± 9 kJ/mol
- CCNCC(=P)CCl: energy change -12 ± 2 kJ/mol; barrier 298 ± 2 kJ/mol
- CC1NC=C1CCl.P: energy change 109 ± 2 kJ/mol; barrier 298 ± 2 kJ/mol
- C=N[C@@H](C)[C@H](P)CCl: energy change -24 ± 2 kJ/mol; barrier 311 ± 2 kJ/mol
- CC1NCC1=P.CCl: energy change 100 ± 2 kJ/mol; barrier 372 ± 9 kJ/mol
# CN(C)/C=C/F.[CH2-][S+](C)C
- CN(C)C([CH-]F)C[S+](C)C: energy change 70 ± 3 kJ/mol; barrier 156 ± 3 kJ/mol
# O=CCO/C(O)=C\Cl
- O=C1OC[C@@H](O)[C@@H]1Cl: energy change -136 ± 2 kJ/mol; barrier 129 ± 2 kJ/mol
- O[C@@]12OC[C@@H](O1)[C@@H]2Cl: energy change -3 ± 2 kJ/mol; barrier 143 ± 2 kJ/mol
- OC1CO/C(=C\Cl)O1: energy change -32 ± 2 kJ/mol; barrier 177 ± 2 kJ/mol
- O=C=CCl.O=CCO: energy change 75 ± 2 kJ/mol; barrier 198 ± 2 kJ/mol
# C=C1C(F)=C(O)C1C
- C=C=C(F)/C(O)=C/C: energy change 32 ± 2 kJ/mol; barrier 166 ± 2 kJ/mol
- C=C=C(F)/C(O)=C\C: energy change 47 ± 2 kJ/mol; barrier 189 ± 2 kJ/mol
- C=C1C(=C=O)C1C.F: energy change 98 ± 2 kJ/mol; barrier 292 ± 2 kJ/mol
- CC1=C(F)C(=O)C1C: energy change -67 ± 2 kJ/mol; barrier 303 ± 3 kJ/mol
- C=C(CC)C(F)=C=O: energy change -3 ± 2 kJ/mol; barrier 320 ± 3 kJ/mol
- CC1=C(F)[C@@]2(O)C[C@@H]12: energy change 93 ± 2 kJ/mol; barrier 336 ± 9 kJ/mol
- CC1=C(O)C(F)=C1C: energy change 144 ± 2 kJ/mol; barrier 339 ± 2 kJ/mol
# C[C@@](O)(Cl)[C@](O)(F)[SiH3]
- CC(=O)C(O)(F)[SiH3].Cl: energy change 46 ± 2 kJ/mol; barrier 162 ± 2 kJ/mol
- CC(O)(Cl)C(=O)[SiH3].F: energy change 36 ± 2 kJ/mol; barrier 178 ± 2 kJ/mol
- C/C(Cl)=C(\O)F.O[SiH3]: energy change -5 ± 2 kJ/mol; barrier 208 ± 2 kJ/mol
- C[C@@](O)(Cl)[C@@]1(F)O[SiH2]1.[H][H]: energy change 107 ± 2 kJ/mol; barrier 287 ± 2 kJ/mol
- C=C(Cl)C(O)(F)[SiH3].O: energy change 99 ± 2 kJ/mol; barrier 327 ± 2 kJ/mol
- C.O=C(Cl)C(O)(F)[SiH3]: energy change 57 ± 2 kJ/mol; barrier 389 ± 2 kJ/mol
# C=CNC(=O)C#CNN
- C=CNC(O)=C=C=NN: energy change 61 ± 3 kJ/mol; barrier 180 ± 3 kJ/mol
- N=CCC(=C=C=O)NN: energy change -19 ± 3 kJ/mol; barrier 188 ± 3 kJ/mol
- C=C/N=C(\[O-])C=C=[NH+]N: energy change 157 ± 3 kJ/mol; barrier 247 ± 3 kJ/mol
- C=CNC([O-])=C=CN=[NH2+]: energy change 118 ± 9 kJ/mol; barrier 283 ± 3 kJ/mol
- C/C=N/C(=O)C#CNN: energy change 23 ± 3 kJ/mol; barrier 316 ± 3 kJ/mol
# C[C@@H](S)[C@]1(CC(=O)F)O[C@@H]1C
- C[C@H]1O[C@]12C[C@](O)(F)S[C@@H]2C: energy change 16 ± 3 kJ/mol; barrier 211 ± 3 kJ/mol
- C[C@@H](O)/C(=C\C(=O)F)[C@@H](C)S: energy change -38 ± 3 kJ/mol; barrier 228 ± 3 kJ/mol
- C=C(F)O[C@@H](C)C(=O)[C@@H](C)S: energy change 51 ± 3 kJ/mol; barrier 235 ± 3 kJ/mol
- CC(=O)[C@@H](CC(=O)F)[C@@H](C)S: energy change -94 ± 3 kJ/mol; barrier 265 ± 9 kJ/mol
- C=C[C@](O)(CC(=O)F)[C@@H](C)S: energy change -30 ± 3 kJ/mol; barrier 269 ± 3 kJ/mol
- C[C@@H](S)[C@]1(C=C=O)O[C@@H]1C.F: energy change 135 ± 3 kJ/mol; barrier 278 ± 3 kJ/mol
- C=C[C@]1(CC(=O)F)O[C@@H]1C.S: energy change 93 ± 3 kJ/mol; barrier 284 ± 4 kJ/mol
- C/C(S)=C(/CC(=O)F)C(C)O: energy change -44 ± 3 kJ/mol; barrier 298 ± 3 kJ/mol
- CC=S.C[C@H]1O[C@@H]1CC(=O)F: energy change 108 ± 3 kJ/mol; barrier 354 ± 3 kJ/mol
# C=C1CC(O)C=CN1N
- C=C(C)N(N)/C=C\C=O: energy change 34 ± 3 kJ/mol; barrier 186 ± 3 kJ/mol
- C=C1CC([O-])CC=[N+]1N: energy change 214 ± 3 kJ/mol; barrier 253 ± 3 kJ/mol
- C=CC/C(O)=C\C=N\N: energy change 41 ± 3 kJ/mol; barrier 306 ± 3 kJ/mol